Calculated reaction energies (gas phase, electronic energies; relative to the pair in contact; products in contact; from a machine-learned potential, ±0.6 kcal/mol)

Reactions of FC1CO1.[CH2-]C#N
  N#CCCC([O-])F   ΔE = -57.2 kcal/mol
  CC#N.F[C-]1CO1   ΔE = +12.8 kcal/mol
  CC#N.FC1[CH-]O1   ΔE = +14.2 kcal/mol
  N#CCC(F)C[O-]   ΔE = -32.0 kcal/mol
  C=COCC#N.[F-]   ΔE = -31.7 kcal/mol
  N#CCC1CO1.[F-]   ΔE = -28.2 kcal/mol

Reactions of C1CC1C1CO1.[CH2-]C#N
  N#CCCC([O-])C1CC1   ΔE = -40.7 kcal/mol
  N#CCC(C[O-])C1CC1   ΔE = -34.3 kcal/mol
  CC#N.[O-]CC=C1CC1   ΔE = +2.2 kcal/mol
  CC#N.[CH-]1C[C@@H]1[C@@H]1CO1   ΔE = +23.6 kcal/mol
  CC#N.[CH-]1OC1C1CC1   ΔE = +21.5 kcal/mol
  [CH2-][C@@H](CCC#N)[C@@H]1CO1   ΔE = +3.8 kcal/mol

Reactions of C#CCC1CO1.[CH2-]C#N
  C#C/C=C/C[O-].CC#N   ΔE = -12.3 kcal/mol
  C#CCC([O-])CCC#N   ΔE = -38.9 kcal/mol
  [CH-]=C(CC#N)CC1CO1   ΔE = -8.1 kcal/mol
  C#CCC(C[O-])CC#N   ΔE = -33.1 kcal/mol
  N#CC/C=[C-]\CC1CO1   ΔE = -10.8 kcal/mol
  C#CC[C-]1CO1.CC#N   ΔE = +20.3 kcal/mol
  C#CCC1[CH-]O1.CC#N   ΔE = +21.3 kcal/mol

Reactions of COCC1CO1.[CH2-]C#N
  COCC([O-])CCC#N   ΔE = -35.2 kcal/mol
  COCC(C[O-])CC#N   ΔE = -33.6 kcal/mol
  CC#N.CO/C=C/C[O-]   ΔE = -7.1 kcal/mol
  CC#N.COC[C-]1CO1   ΔE = +22.9 kcal/mol
  CC#N.COCC1[CH-]O1   ΔE = +21.9 kcal/mol
  CC#N.[CH2-]OCC1CO1   ΔE = +29.8 kcal/mol
  C=CCOC.N#CC[O-]   ΔE = -14.9 kcal/mol
  [CH2-]OC(CC#N)COC   ΔE = +10.8 kcal/mol
  COC[CH-]OCCC#N   ΔE = +3.0 kcal/mol

Reactions of NC1CO1.[CH2-]C#N
  CC#N.N=CC[O-]   ΔE = -12.3 kcal/mol
  N#CCCC(N)[O-]   ΔE = -37.2 kcal/mol
  CC#N.NC1[CH-]O1   ΔE = +22.9 kcal/mol
  [CH2-]OC(N)CC#N   ΔE = +11.1 kcal/mol

Reactions of ClCC1CO1.[CH2-]C#N
  N#CCCC([O-])CCl   ΔE = -43.1 kcal/mol
  N#CCCC1CO1.[Cl-]   ΔE = -54.4 kcal/mol
  N#CCC(C[O-])CCl   ΔE = -35.1 kcal/mol
  CC#N.[O-]C/C=C/Cl   ΔE = -8.2 kcal/mol
  CC#N.ClC[C-]1CO1   ΔE = +17.8 kcal/mol
  CC#N.ClCC1[CH-]O1   ΔE = +20.1 kcal/mol
  [CH2-]OC(CCl)CC#N   ΔE = +10.6 kcal/mol

Reactions of ClC1CO1.[CH2-]C#N
  N#CCCC=O.[Cl-]   ΔE = -79.9 kcal/mol
  C=C=NCC=O.[Cl-]   ΔE = -41.0 kcal/mol
  CC#N.[C]1CO1.[Cl-]   ΔE = -2.2 kcal/mol
  CC#N.ClC1[CH-]O1   ΔE = +11.5 kcal/mol
  N#CCC1CO1.[Cl-]   ΔE = -55.0 kcal/mol
  N#CCC(Cl)C[O-]   ΔE = -40.4 kcal/mol

Reactions of OCCC1CO1.[CH2-]C#N
  CC#N.[O-]CCC1CO1   ΔE = +3.0 kcal/mol
  N#CCCC([O-])CCO   ΔE = -41.6 kcal/mol
  N#CCC(C[O-])CCO   ΔE = -33.5 kcal/mol
  CC#N.OCC[C-]1CO1   ΔE = +23.6 kcal/mol
  CC#N.OCCC1[CH-]O1   ΔE = +30.6 kcal/mol
  CC#N.O[CH-]CC1CO1   ΔE = +40.9 kcal/mol
  N#CCCCC1CO1.[OH-]   ΔE = -1.9 kcal/mol